Loss of hydrogen bromide, calculated (gas phase, electronic energies; products apart; from a machine-learned potential)

(reaction energy, barrier; kcal/mol)
CC=C=C(Cl)CBr | Br.C=C(Cl)C#CC | 16.6 ± 0.5 | 44.8 ± 0.5
C=CC(C)(Br)P1CN(C)C1 | Br.C=C=C(C)P1CN(C)C1 | 29.1 ± 0.7 | 45.5 ± 0.8
C=C[C@](Cl)(Br)[C@@H](F)CC | Br.C=C/C(Cl)=C(/F)CC | 13.7 ± 0.7 | 49.5 ± 2.1
CSC1=C(C)SNC1Br | Br.CSc1cnsc1C | -5.9 ± 0.7 | 4.4 ± 0.7
C=CC(Br)(CN)C(=C)OC | Br.C=C/C(=C\N)C(=C)OC | 10.2 ± 0.7 | 45.8 ± 0.7
C[C@H]1C=CC[C@H]1Br | Br.CC1C=CC=C1 | 16.9 ± 0.5 | 49.5 ± 0.5